Addition, calculated reaction energy (gas phase, electronic energies; relative to separate molecules; closed-shell steps only; from a machine-learned potential, ±0.8 kcal/mol)

reaction energy in kcal/mol
- C=C(BO)C=N.COC(C)(C)O → COC(C)(C)OCC(BO)C=N: -11.9
- C=C/C(O)=C\O.CSC(=S)S → CSC(=S)SC(C)/C(O)=C\O: -22.8
- C=C(O)COC.O=C1BOC1F → CO/C=C(/O)C[C@@]1(O)BO[C@H]1F: -20.7
- BC(=C)NCO.N=CPN → BC(=C)N(CO)[PH2](N)C=N: 14.4
- C#CCCO.N[C@@H]1C[C@H]1NF → C=C(CCO)N(F)[C@@H]1C[C@H]1N: -34.6
- C/N=c1/sonc1S.FC#CC1=CC1 → C/N=c1/sonc1SC(F)=C=C1CC1: -50.0
- CC1NC=C1N.C[C@@H]1C(=O)[C@H]1Br → C[C@@H]1N[C@@H]([C@]2([O-])[C@@H](C)[C@@H]2Br)C1=[NH2+]: -4.7
- C/C(O)=C(\N)O.N=C=C=C=S → CC(O)(C(=N)O)C(=C=S)C=N: -35.2
- C1PC2CN12.C=C=NC(F)=S → FC(=S)/N=C\CP1CN2CC21: -40.0
- CC(C)C=C=O.NC=C=C(F)Br → CC(C)/C=C(O)\C(C=N)=C(\F)Br: -36.8
- CCC(=N)P.S=CC1NS1 → C/C=C(/P)NSCC1NS1: -11.1
- CC#CC(O)=S.O=CC1CC1=O → C=C=C(C(O)=S)[C@@H](O)[C@@H]1CC1=O: -14.2
- C#CC1=CN1.C=CCC1NS1 → C#C[C@@]1([C@@H](C)C[C@H]2NS2)C=N1: -58.4
- CC(O)C(=O)F.Cc1csc(S)c1 → C[C@@H](O[C@@]1(C)C=C(S)SC1)C(=O)F: 2.4
- C=C=C(C)N=C.NC(=O)C1NO1 → C=C/C(C)=N\CC1(C(N)=O)NO1: -45.7